[R]C1CNC1=O: calculated barriers against R (gas phase, electronic energies; closed-shell steps only; lowest routes found)

R = methylthio: CSC1CNC1=O → CSC(=C=O)CN

R,barrier / kcal/mol,reaction energy / kcal/mol
cyano,76.2 ± 0.5,12.9 ± 0.5
acetyl,76.6 ± 0.6,9.3 ± 0.6
4-(trifluoromethyl)phenyl,76.8 ± 1.1,13.8 ± 1.1
ethynyl,77.0 ± 0.5,13.0 ± 0.5
dihydroxyboryl,77.3 ± 0.6,10.8 ± 0.6
propynyl,77.3 ± 0.6,13.2 ± 0.6
phenyl,77.5 ± 0.8,13.9 ± 0.8
4-methylphenyl,77.6 ± 0.8,13.8 ± 0.8
isopropenyl,77.7 ± 0.6,12.6 ± 0.6
silyl,78.0 ± 0.4,8.8 ± 0.4
mercapto,78.7 ± 0.4,13.9 ± 0.4
2-furyl,78.8 ± 0.7,14.3 ± 0.7
methylthio,79.6 ± 0.5,13.8 ± 0.5
2-thienyl,80.0 ± 0.7,14.8 ± 0.7
trifluoromethoxy,80.9 ± 0.7,23.1 ± 0.7
dimethylphosphino,80.9 ± 0.6,12.6 ± 0.6
amino,80.9 ± 0.4,19.8 ± 0.4
chloro,81.0 ± 0.4,19.4 ± 0.4
trifluoromethyl,81.1 ± 0.7,16.4 ± 0.6
bromo,81.1 ± 0.4,18.4 ± 0.4
4-fluorophenyl,81.2 ± 0.8,14.4 ± 0.8
cyanomethyl,81.8 ± 0.6,17.7 ± 0.6
methyl,82.0 ± 0.4,17.4 ± 0.4
cyclobutyl,82.0 ± 0.6,17.4 ± 0.6
ethyl,82.1 ± 0.5,17.5 ± 0.5
tert-butyl,82.2 ± 0.6,18.8 ± 0.6
isopropyl,82.3 ± 0.6,17.8 ± 0.6
H,82.3 ± 0.3,16.1 ± 0.3
dimethylamino,82.4 ± 0.6,19.8 ± 0.6
aminomethyl,82.9 ± 0.5,18.0 ± 0.5
cyclopropyl,83.0 ± 0.6,17.0 ± 0.6
acetoxy,83.1 ± 0.6,24.6 ± 0.6
methoxy,83.1 ± 0.5,23.4 ± 0.5
hydroxymethyl,83.3 ± 0.5,15.3 ± 0.5
fluoro,83.5 ± 0.4,25.3 ± 0.4
chloromethyl,84.0 ± 0.5,16.6 ± 0.5
oxiranyl,84.2 ± 0.6,16.9 ± 0.6